Calculated reactions, lowest barriers found (gas phase, no zero-point energy; products apart; closed-shell steps only; from a machine-learned potential)

Reactant: C[C@@H](ON)[C@@H](O)C=N
Product: C[C@H]1ON[C@@H](N)[C@@H]1O
Barrier: 1.98 ± 0.03 eV
Reaction energy: -0.47 ± 0.02 eV

Reactant: C[C@@H](ON)[C@@H](O)C=N
Product: C[C@H]1ON[C@H](N)[C@@H]1O
Barrier: 2.55 ± 0.03 eV
Reaction energy: -0.50 ± 0.03 eV

Reactant: C[C@@H](ON)[C@@H](O)C=N
Product: C=CON.N/C=C/O
Barrier: 2.57 ± 0.02 eV
Reaction energy: 1.41 ± 0.02 eV

Reactant: C[C@@H](ON)[C@@H](O)C=N
Product: C=CC(O)C=N.NO
Barrier: 2.93 ± 0.02 eV
Reaction energy: 0.89 ± 0.02 eV

Reactant: C[C@@H](ON)[C@@H](O)C=N
Product: C/C(=C/C=N)ON.O
Barrier: 3.48 ± 0.02 eV
Reaction energy: 0.46 ± 0.02 eV

Reactant: C/C=C1\NC[C@@H](F)C[C@@H]1C
Product: C/C=C1\NC=CCC1C.F
Barrier: 2.64 ± 0.03 eV
Reaction energy: 0.34 ± 0.03 eV

Reactant: C/C=C1\NC[C@@H](F)C[C@@H]1C
Product: C/C=C1\NCC=CC1C.F
Barrier: 2.69 ± 0.03 eV
Reaction energy: 0.63 ± 0.03 eV

Reactant: C/C=C1\NC[C@@H](F)C[C@@H]1C
Product: CCC1=NC[C@@H](F)C[C@@H]1C
Barrier: 2.77 ± 0.03 eV
Reaction energy: -0.21 ± 0.03 eV

Reactant: C/C=C1\NC[C@@H](F)C[C@@H]1C
Product: C=C(F)CC(C)C(=N)CC
Barrier: 3.52 ± 0.09 eV
Reaction energy: 0.47 ± 0.03 eV

Reactant: C/C=C1\NC[C@@H](F)C[C@@H]1C
Product: C/C=C1\[NH2+]CC(F)C[C-]1C
Barrier: 3.52 ± 0.03 eV
Reaction energy: 2.68 ± 0.03 eV

Reactant: FC(=S)OCCl
Product: O=C(F)SCCl
Barrier: 2.23 ± 0.02 eV
Reaction energy: -0.75 ± 0.02 eV

Reactant: FC(=S)OCCl
Product: C=O.FC(=S)Cl
Barrier: 2.79 ± 0.02 eV
Reaction energy: 1.11 ± 0.02 eV

Reactant: FC(=S)OCCl
Product: FCCl.O=C=S
Barrier: 2.94 ± 0.02 eV
Reaction energy: -0.73 ± 0.02 eV

Reactant: FC(=S)OCCl
Product: FC=S.O=CCl
Barrier: 3.50 ± 0.09 eV
Reaction energy: 0.59 ± 0.02 eV

Reactant: C/N=C/C(=C\S)N(C)O
Product: CN/C=C(\C=S)N(C)O
Barrier: 0.14 ± 0.03 eV
Reaction energy: -0.30 ± 0.03 eV

Reactant: C/N=C/C(=C\S)N(C)O
Product: CNC1ON(C)/C1=C/S
Barrier: 1.80 ± 0.03 eV
Reaction energy: 0.46 ± 0.03 eV

Reactant: C/N=C/C(=C\S)N(C)O
Product: C/N=C/C(C=S)N(C)O
Barrier: 2.55 ± 0.03 eV
Reaction energy: 0.19 ± 0.03 eV

Reactant: C/N=C/C(=C\S)N(C)O
Product: C=NC(/C=N/C)=C/S.O
Barrier: 2.74 ± 0.03 eV
Reaction energy: -1.03 ± 0.03 eV

Reactant: C/N=C/C(=C\S)N(C)O
Product: C=N/C=C(/CS)N(C)O
Barrier: 3.87 ± 0.03 eV
Reaction energy: 0.12 ± 0.03 eV